Loss of ethane, calculated barrier and reaction energy (electronic energies, gas phase; products apart; closed-shell steps only)

(barrier, reaction energy; kcal/mol)
CCS/C(O)=C(/C)CC>>C/C=C(/C)C(O)=S.CC  68.9 ± 2.1  +7.3 ± 0.6
CCC(O)/C(C=S)=N\O>>CC.O=N/C(C=S)=C\O  69.5 ± 0.7  +29.7 ± 0.6
CCC(O)(NO)OC(C)(C)C>>CC.CC(C)(C)OC(=O)NO  81.5 ± 0.8  -6.1 ± 0.8
CCC(O)([SiH3])ON>>CC.NOC(=O)[SiH3]  83.6 ± 0.5  +0.5 ± 0.5
CBCC(C)(F)CC>>CB/C=C(\C)F.CC  95.4 ± 0.6  +19.9 ± 0.6
CCC(O)/C(C=S)=N\O>>CC.O=C/C(C=S)=N\O  95.5 ± 0.6  +21.8 ± 0.6
CCC(O)(NO)OC(C)(C)C>>CC.CC(C)(C)O/C(O)=N\O  100.1 ± 0.8  +14.7 ± 0.8
CC[C@H]1[C@H](C)S[C@@H](C)N1C>>CC.CC1=CN(C)C(C)S1  110.3 ± 0.7  +19.4 ± 0.7